CC(S)Br with 6 partners: lowest computed barriers found (electronic energies, gas phase; relative to separate molecules; ±0.5 kcal/mol)

N,N-dimethylvinylamine: C[C@H](Br)S[C@@H](C)N(C)C, barrier 19.1 kcal/mol, ΔE -20.8 kcal/mol
hydrogen cyanide: CC(Br)SC=N, barrier 51.9 kcal/mol, ΔE -11.0 kcal/mol
formic acid: CC(Br)SC(O)O, barrier 37.6 kcal/mol, ΔE 0.3 kcal/mol
phosphaethene: CPSC(C)Br, barrier 29.2 kcal/mol, ΔE -41.0 kcal/mol
furan: C[C@H](Br)S[C@@H]1C=CCO1, barrier 34.9 kcal/mol, ΔE -5.7 kcal/mol
formonitrile oxide: CC(Br)[SH+]/C=N\[O-], barrier 19.1 kcal/mol, ΔE 10.7 kcal/mol